Isomers by computed energy, kcal/mol (gas phase, no zero-point energy; best shapes found; ±0.6 kcal/mol)

C=C(S)CB(CN)SC  0
C=C1C[S+](C)[BH-](CN)S1  3
CCC(=[SH+])C1S[BH-]1CN  19
CC(=S)C1[BH-](CN)[S+]1C  24
C=C(S)C1[BH-](CN)[S+]1C  27
C=[S+][BH-](/C=C(/C)S)CN  40
C=C(S)[CH-][S+](C)[BH-]1C[NH2+]1  55

BNC(C)C  0
BNCCC  3
[BH3-]/[NH+]=C/CC  31
[BH3-][NH+]1CC1C  46

CC1=C(C#N)[SiH2]C1O  0
CC1=C(C=N)[SiH2]C1=O  4
CC1=C(O)[SiH2]C1=C=N  18
CC(=C=O)C([SiH3])=C=N  20
C=C=C(O)[SiH2]C=C=N  33
C/C(=C\O)C(=[SiH-])C#[NH+]  40
C=C=C(O)[SiH2]C#CN  42
CC1=C(O)[SiH]=C1C=N  50

C/C(N)=N/N=C=O  0
CC(=N)NN=C=O  13
CC(=N)N1NC1=O  34

C#C/C=C\C(C)=C\C  0
CC1=CC=C=CC1C  11
C[C@H]1C=C2C=C[C@]21C  38

C=NO  0
C=[NH+][O-]  11
CN=O  13